Loss of water: 10 computed examples (gas phase, electronic energies; products apart; closed-shell steps only)

barrier, reaction energy in kcal/mol
- C/C(O)=C(/SO)C(C)O → CC(=O)C(=S)C(C)O.O: 26.0 ± 0.6, -4.1 ± 0.6
- C=C(S)C(C)(O)O → C=C(S)C(C)=O.O: 43.0 ± 0.5, +5.2 ± 0.5
- CCCOCNO → CCCOC=N.O: 62.9 ± 0.5, -36.8 ± 0.5
- O=CC1=NCCC1O → O.O=CC1=CCC=N1: 64.0 ± 0.6, +10.2 ± 0.6
- ONCNCCl → N/C=N/CCl.O: 68.8 ± 0.5, -34.4 ± 0.4
- CO[C@H](OCNO)[C@H](C)[SiH3] → CO[C@@H]1OCN[C@@]1(C)[SiH3].O: 69.8 ± 2.1, -33.9 ± 0.7
- O=CC1=NCCC1O → O.O=CC1=NCC=C1: 69.9 ± 0.6, +8.2 ± 0.6
- C[C@]1(CCO)C[C@@H]1S → C=C[C@@]1(C)C[C@@H]1S.O: 71.2 ± 0.6, +11.7 ± 0.6
- CC(=N)OC(C)CO → C=C(C)OC(C)=N.O: 71.4 ± 0.6, +15.1 ± 0.6
- C=C[C@H]1[SiH2]C[C@@H](O)[C@H]1Br → C=C[C@H]1[SiH2]C=C[C@H]1Br.O: 71.8 ± 0.7, +14.2 ± 0.6